Loss of hydrogen chloride: 6 computed examples (gas phase, electronic energies; products apart; closed-shell steps only)

(reaction energy, barrier; kcal/mol)
CC1(Cl)N=CCO[SiH2]1>>C=C1N=CCO[SiH2]1.Cl  16.3 ± 0.6  40.1 ± 0.6
OC1(O)CNN1Cl>>Cl.O=C(O)N1CN1  -21.8 ± 0.5  43.1 ± 0.5
CO[C@H]1C[C@@]1(N)Cl>>COC1CC1=N.Cl  29.2 ± 0.5  43.3 ± 0.5
C=C(Br)/C=C(\Cl)CNPCl>>C=C(Br)/C=C(\Cl)CN=P.Cl  44.0 ± 0.7  48.9 ± 0.7
C/N=C/[C@]1(Cl)[C@@H](C)C[C@@H]1S>>C/N=C/C1=C(S)CC1C.Cl  14.8 ± 0.7  54.1 ± 0.7
[SiH3]OCCCl>>C=CO[SiH3].Cl  15.3 ± 0.4  64.1 ± 0.3